Calculated relative energies of isomers, kcal/mol (electronic energies, gas phase; best shapes found; from a machine-learned potential, ±0.6 kcal/mol)

C=CC(=O)C#CN(C)C  0.0
C=CC(=C=C=NC)OC  8.8
CN=C=C1CC=C1OC  11.1

---

C[C@H]1C=C(F)[C@]1(C)C=O  0.0
C[C@H]1/C(=C\F)[C@]1(C)C=O  10.0
C[C@H]1/C(=C\F)[C@@]1(C)C=O  11.0
CC=C=C(F)/C(C)=C\O  11.2
C/C(=C/O)C(C)C#CF  33.2

---

C=C(F)CC(=O)C(=O)O  0.0
O=C1OC[C@]2(F)C[C@H]1O2  9.2
O[C@]12[C]O[C@](F)(CO1)C2  61.1
OC1=C2CC(F)(CO1)O2  72.3

---

CCSC1=NC(C)CC1  0.0
C/C=N/C(=S)C(C)CC  13.7
C/C=N/C(=C\C)SCC  21.3
CCSC1=N[C@H](C)[C@@H]1C  22.3

---

CO/N=C(\C)C(C)S  0.0
CON[C@]1(C)S[C@@H]1C  11.1
CON/C(C)=C(\C)S  15.0

---

C#C[C@H]1[C@@H](C)CC[C@@]1(C)Cl  0.0
C[C@H]1CC[C@@](C)(Cl)C12C=C2  15.8
C=C=CC(C)(Cl)CCC=C  17.4

---

C/C(N)=C(/O)C=S  0.0
NC1=C(O)CSC1  1.0
C=C(N)C(=O)CS  5.9
C=C(N)C1(O)CS1  16.9
C=[S+][C-](O)C(=C)N  52.1

---

C=C(CO)C(=O)CCS  0.0
O=C(CCS)C1COC1  13.1
O/C(=C\CS)C1COC1  20.9
OC(CCS)=C1COC1  24.4

---

C=NC(=O)/N=C(\CN)OC  0.0
COC1=NC(=O)N(C)NC1  1.5
C/N=C(O)/N=C(\C=N)OC  6.7
COC1=CNN(C)C(O)=N1  23.7
COC1=NC2(O)N(C)N2C1  28.2
COC1=CN[NH+](C)C([O-])=N1  34.5

---

CC1=C[C@H](C)C(C)=N[C@H]1S  0.0
C/C=C/C(C)/C(C)=N\C=S  17.1
C=C1[C@@H](C)C[C@]2(C)[C@H](S)N12  22.0